Calculated relative energies of isomers, kcal/mol (gas phase, no zero-point energy; best shapes found; machine-learned potential, ±0.6 kcal/mol)

| isomer | energy |
|---|---|
| CN(S)c1ccc[nH]1 | 0.0 |
| CN(S)C1=NCC=C1 | 5.6 |
| CN(S)C1=CCC=N1 | 13.6 |

---

| isomer | energy |
|---|---|
| C#CN=C=CCl | 0.0 |
| C=C=NC#CCl | 0.1 |
| ClC1=[C-][N+]#CC1 | 33.7 |

---

| isomer | energy |
|---|---|
| N[SiH2]C(=C=O)/C=C\N=O | 0.0 |
| N[SiH2]C(=C=O)/C=C/N=O | 2.8 |
| N[SiH2]C1=C/C(=N/O)C1=O | 4.5 |
| N[SiH2]C1=CC(N=O)C1=O | 20.4 |

---

| isomer | energy |
|---|---|
| C=C(CO)OC#CCO | 0.0 |
| C=C1COC(CO)[C]O1 | 11.0 |
| C=C(CO)O[C]C1CO1 | 41.0 |

---

| isomer | energy |
|---|---|
| CC(Br)/C(C=O)=C/C=S | 0.0 |
| C[C@@H](Br)C(=C=O)[C@H]1CS1 | 0.5 |
| CC(Br)C(=C=O)/C=C/S | 1.4 |
| C=C(S)C(=C=O)C(C)Br | 2.1 |
| CC(Br)C(=C=O)CC=S | 4.2 |

---

| isomer | energy |
|---|---|
| CC1(O)C(F)=CC/C1=C/P | 0.0 |
| C[C@@]1(O)C(F)=CC[C@H]1C=P | 0.3 |
| C[C@@]12O[C@]1(CP)CC=C2F | 9.2 |